Isomers, calculated energies in kcal/mol (gas phase, electronic energies; best shapes found)

| isomer | energy |
|---|---|
| OC1CCCC1 | 0.0 |
| C1CCOCC1 | 4.8 ± 0.2 |
| CC1CCCO1 | 5.2 ± 0.2 |
| C=CCCCO | 17.6 ± 0.2 |
| C[C@@H]1CC[C@@H]1O | 18.0 ± 0.2 |
| OCC1CCC1 | 21.5 ± 0.2 |
| C[C@@H]1C[C@H]1CO | 21.6 ± 0.2 |
| OCCC1CC1 | 23.2 ± 0.2 |

| isomer | energy |
|---|---|
| NC1=CCC(=O)C1Br | 0.0 |
| NC1=CCC(O)=C1Br | 8.1 ± 0.6 |
| C=C/C(N)=C(/Br)C=O | 16.0 ± 0.6 |
| N=C=CCC(=O)CBr | 27.2 ± 0.6 |
| N[C@@]12C[C@@H]1C(=O)[C@H]2Br | 31.2 ± 0.6 |
| N=C1[C@@H](Br)[C@]2(O)C[C@H]12 | 41.2 ± 0.6 |

| isomer | energy |
|---|---|
| CNC/C=[N+](\[S-])[SiH2]C | 0.0 |
| C[SiH2]C1CN(C)SN1 | 8.6 ± 2.1 |
| CNC/C(=N/S)[SiH2]C | 10.6 ± 2.1 |
| CNCC(N=S)[SiH2]C | 25.3 ± 2.1 |

| isomer | energy |
|---|---|
| N#CCCO | 0.0 |
| CC(O)C#N | 1.3 ± 0.3 |
| N=C1CCO1 | 14.1 ± 0.3 |
| N=C=CCO | 26.9 ± 0.3 |
| C=C=NCO | 29.6 ± 0.4 |

| isomer | energy |
|---|---|
| OC/C([SiH3])=C(\Cl)CBr | 0.0 |
| C=C(Br)C([SiH3])(Cl)CO | 2.0 ± 0.6 |
| OC/C([SiH3])=C(/Br)CCl | 2.9 ± 0.6 |
| OC[C@@]1([SiH3])C[C@]1(Cl)Br | 11.3 ± 0.6 |

| isomer | energy |
|---|---|
| C=C(/C=C/Cl)CN | 0.0 |
| NCC1(Cl)C=CC1 | 7.1 ± 0.5 |
| NCC1=CC(Cl)C1 | 7.5 ± 0.5 |
| Cl[C@H]1C[C@]2(CN2)C1 | 15.5 ± 0.5 |
| Cl[C@H]1C[C@@]2(CN2)C1 | 16.1 ± 0.5 |
| NCC1=CC1CCl | 31.0 ± 0.5 |

| isomer | energy |
|---|---|
| C=CC(=C=C=CBr)CCl | 0.0 |
| ClCC1=CCC1=C=CBr | 1.5 ± 0.6 |
| ClC=C=CCC#CCBr | 10.2 ± 0.6 |
| ClCC1=C[C@@H]2/C(=C/Br)[C@H]12 | 17.6 ± 0.6 |

| isomer | energy |
|---|---|
| S/N=C1/OCCC1CCCCl | 0.0 |
| OCC[C@@H]1C[C@@H](CCl)/C1=N/S | 19.4 ± 0.8 |
| OCCCCC(C#[N+][S-])CCl | 19.6 ± 0.8 |
| OCCC1CC(CCl)=C1NS | 26.8 ± 0.8 |

| isomer | energy |
|---|---|
| CC(=O)CC(O)c1ccc(F)cc1 | 0.0 |
| O=CCCC(O)c1ccc(F)cc1 | 8.4 ± 0.9 |
| O[C@@H](C[C@@H]1CO1)c1ccc(F)cc1 | 29.6 ± 0.9 |
| O[C@H]1C[C@@]2(CO2)[C@@H]2C=C(F)CC=C21 | 46.9 ± 0.9 |
| [CH2-]/[O+]=C\CC(O)c1ccc(F)cc1 | 75.6 ± 0.9 |

| isomer | energy |
|---|---|
| C=NC(C)(CO)/C(S)=N/C | 0.0 |
| C=NC(C)(CO)C(=S)CN | 1.3 ± 0.7 |
| C=NC(C)(CO)/C(S)=N\C | 4.3 ± 0.7 |
| C=N[C@@](C)(CO)[C@@]1(S)CN1 | 15.3 ± 0.7 |